Calculated barriers (electronic energies, gas phase; relative to separate molecules; closed-shell steps only)

reactant: CC=[C:1]=[C:2]1CN1.CCC/[CH:3]=N/C
product: C/C=[CH:1]\[C:2]1(/[C:3](CCC)=N\C)CN1
bonds: broken C3-H4; formed C1-H4, C2-C3
barrier: 88.4 ± 0.8 kcal/mol

* * *

reactant: C[C@@H](CP)[C@@H:2]([CH3:1])[F:3]
product: CC(CP)[CH:2]=[CH2:1].[FH:3]
bonds: broken C1-H4, C2-F3; formed F3-H4
barrier: 60.4 ± 0.5 kcal/mol

reactant: C[C@@H:1]([F:2])[C@@H:3](C)CP
product: C/[CH:1]=[C:3](\C)CP.[FH:2]
bonds: broken C1-F2, C3-H4; formed F2-H4
barrier: 60.6 ± 0.5 kcal/mol

reactant: C[C@@H](F)[C@@H:1](C)[CH2:2][PH2:3]
product: CC(F)[C:1](C)([CH3:2])[PH2:3]
bonds: broken C1-H4, C2-P3; formed C1-P3, C2-H4
barrier: 108.8 ± 2.1 kcal/mol

* * *

reactant: COC(CS)[CH2:1][NH:2][OH:3]
product: COC(CS)[CH:1]=[NH:2].[OH2:3]
bonds: broken C1-H4, N2-O3; formed O3-H4
barrier: 62.1 ± 0.6 kcal/mol

reactant: CO[CH:1](CNO)[CH2:2][SH:3]
product: CO[C:1](CNO)=[CH2:2].[SH2:3]
bonds: broken C1-H4, C2-S3; formed S3-H4
barrier: 77.2 ± 0.6 kcal/mol

reactant: C[O:1][CH:2](CS)[CH2:3][NH:4]O
product: C[O:1][CH2:3][CH:2](CS)[NH:4]O
bonds: broken O1-C2, C3-N4; formed O1-C3, C2-N4
barrier: 99.0 ± 0.6 kcal/mol

reactant: CO[CH:1](CNO)[CH2:2][SH:3]
product: CO[CH2:1]CNO.[CH2:2]=[S:3]
bonds: broken C1-C2, S3-H4; formed C1-H4
barrier: 112.5 ± 0.6 kcal/mol